[R]CN with vinyl alcohol (addition): calculated barriers against R (electronic energies, gas phase; relative to separate molecules; closed-shell steps only; lowest routes found; ±0.5 kcal/mol)

R = methoxy: C=CO.COCN → COCNCCO

barrier, reaction energy (kcal/mol)
phenyl: 57, -16
tert-butyl: 58, -15
fluoromethyl: 58, -15
propynyl: 59, -16
chloromethyl: 61, -13
methoxy: 67, -14